Calculated reactions (gas phase, no zero-point energy; relative to separate molecules; ±3 kJ/mol)

Start: O/C=C\C(F)F.c1ccoc1
- O=C[C@H](C(F)F)[C@H]1C=COC1: Ea = 150 kJ/mol  (addition)
- O=C[C@H](C(F)F)[C@@H]1C=COC1: Ea = 152 kJ/mol  (addition)
- O=C[C@H](C(F)F)[C@H]1CC=CO1: Ea = 162 kJ/mol  (addition)